Calculated relative energies of isomers, eV (electronic energies, gas phase; best shapes found)

isomer,energy
CC12NOCP1SCO2,0.00
C/C1=N/OCPSCO1,0.57 ± 0.03
CC1(OCS)NOC=P1,1.26 ± 0.03

---

isomer,energy
CC[C@@]1(C=O)BCC[C@@H]1S,0.00
CCC1(C=O)C=CC[BH-]1[SH2+],0.40 ± 0.03
CC/C(BC/C=C/S)=C/O,0.65 ± 0.03

---

isomer,energy
C=C(C)C#CC(C)=O,0.00
C=C(C)C#CC(=C)O,0.45 ± 0.01
C=C=C=C=C(C)CO,1.42 ± 0.02

---

isomer,energy
C=C1COC(N)C=C1O,0.00
C=C(C=O)C(O)/C=C/N,0.32 ± 0.03
C[C@]1(C=O)[C@H](O)[C@@H]1[C]N,1.80 ± 0.03

---

isomer,energy
C[C@@H]1CCC(=O)NO[C@H]1O,0.00
CC[C@@H](C)[C@H]1ONC(=O)O1,0.02 ± 0.03
C[C@@H]1CCC(=O)O[C@@H]1ON,0.08 ± 0.03
CC(CCC=O)C(=O)ON,0.27 ± 0.03
C/C(=C/ON)CCC(=O)O,0.51 ± 0.03

---

isomer,energy
C/C=C1\C[C@@H](C)[C@]1(C)Cl,0.00
C=C(Cl)C(C)/C(C)=C\C,0.03 ± 0.03
C[C@@H]1C[C@]2(Cl)[C@H](C)[C@]12C,0.51 ± 0.03